Easiest reactions found, calculated (electronic energies, gas phase; products apart; ±0.6 kcal/mol)

{
 "reactant": "CC/C(=N\\O)OC(C)=S",
 "reactions_kcal_mol": [
  {
   "product": "C=C=S.CCC(=O)NO",
   "barrier": 38.8,
   "reaction_energy": 14.7
  },
  {
   "product": "CC(=O)S.CC=C=NO",
   "barrier": 56.1,
   "reaction_energy": 23.4
  }
 ]
}